Calculated reactions, lowest barriers found (gas phase, no zero-point energy; products apart)

{"reactant": "CC/N=C1/CN(CN)O1", "reactions_kcal_mol": [{"product": "C=NCN.CCN=C=O", "barrier": 33.8, "reaction_energy": -35.4, "error": 2.1, "type": "retro-[2+2] cycloaddition"}, {"product": "CC/N=C(\\O)CN1CN1", "barrier": 60.8, "reaction_energy": -9.4, "error": 0.6}, {"product": "CCNC1=CN(CN)O1", "barrier": 92.0, "reaction_energy": 17.1, "error": 0.7, "type": "[1,3] hydrogen shift"}]}

{"reactant": "CO[C@@](C)(Cl)[C@](C)(O)S", "reactions_kcal_mol": [{"product": "C=C(OC)C(C)(O)S.Cl", "barrier": 30.8, "reaction_energy": 18.1, "error": 0.6, "type": "loss of hydrogen chloride"}, {"product": "COC(C)(Cl)C(C)=S.O", "barrier": 40.7, "reaction_energy": 11.9, "error": 0.6, "type": "loss of water"}, {"product": "COC(C)(Cl)C(C)=O.S", "barrier": 47.2, "reaction_energy": 8.0, "error": 0.7, "type": "loss of hydrogen sulfide"}, {"product": "C=C(O)C(C)(Cl)OC.S", "barrier": 58.9, "reaction_energy": 19.3, "error": 0.7, "type": "loss of hydrogen sulfide"}, {"product": "C=C(S)C(C)(Cl)OC.O", "barrier": 73.5, "reaction_energy": 15.8, "error": 0.6, "type": "loss of water"}]}

{"reactant": "C=C1O[C@@H](OC)[C@@H](O)O1", "reactions_kcal_mol": [{"product": "COC(C=O)OC(C)=O", "barrier": 42.7, "reaction_energy": -13.0, "error": 0.4}, {"product": "C=C(O)OC(C=O)OC", "barrier": 55.6, "reaction_energy": 11.8, "error": 0.4}, {"product": "CO.[CH]OC(=C)OC=O", "barrier": 74.8, "reaction_energy": 85.0, "error": 0.4, "type": "loss of methanol"}]}

{"reactant": "C=CC(C)(C)CCC=O", "reactions_kcal_mol": [{"product": "C=CC=O.CC=C(C)C", "barrier": 47.4, "reaction_energy": 20.1, "error": 0.4}, {"product": "CC1OC=CCC1(C)C", "barrier": 48.2, "reaction_energy": -9.6, "error": 0.4}, {"product": "CC1(C)CC=COCC1", "barrier": 50.2, "reaction_energy": -0.7, "error": 0.4}, {"product": "C=CC(C)(C)C/C=C/O", "barrier": 70.5, "reaction_energy": 7.9, "error": 0.4, "type": "[1,3] hydrogen shift"}, {"product": "C[C@@H]1C[C@@]1(C)CCC=O", "barrier": 84.8, "reaction_energy": 5.1, "error": 2.0}, {"product": "CC1(C)CCC(C=O)C1", "barrier": 94.0, "reaction_energy": -17.2, "error": 0.4}]}